[R]c1ccc[nH]1 with borane (addition): calculated barriers against R (gas phase, no zero-point energy; relative to separate molecules; lowest routes found; from a machine-learned potential, ±0.6 kcal/mol)

R = difluoromethyl: B.FC(F)c1ccc[nH]1 → B[C@@H]1C=CN[C@H]1C(F)F

| R | barrier (kcal/mol) | reaction energy (kcal/mol) |
|---|---|---|
| fluoro | 0.8 | -15.0 |
| tert-butyl | 1.8 | -6.6 |
| difluoromethyl | 5.0 | -7.2 |
| chloro | 6.1 | -12.7 |
| cyano | 12.8 | -3.8 |